Lowest calculated barriers found (electronic energies, gas phase; relative to separate molecules; machine-learned potential, ±2 kcal/mol)

reaction, barrier, reaction energy (kcal/mol)
CO/C=C/N=S.SCC1=C(Br)NO1>>CO[C@@H]1C=NS[C@@]2(CS)ON[C@@]12Br,8.0,-55.6
CO/C=C/N=S.SCC1=C(Br)NO1>>COC/C=N\SSCC1=C(Br)NO1,18.6,-36.0
CO/C=C/N=S.SCC1=C(Br)NO1>>COC/C=N\SC(S)C1=C(Br)NO1,44.0,-29.0